Calculated reactions, lowest barriers found (electronic energies, gas phase; reactants and products apart; from a machine-learned potential)

{
 "reactant": "C=C(O)C(F)F.NCOC(=O)Cl",
 "reactions_kcal_mol": [
  {
   "product": "NCOC(O)(Cl)CC(=O)C(F)F",
   "reaction_energy": -7,
   "barrier": 30,
   "error": 1,
   "type": "addition"
  }
 ]
}

---

{
 "reactant": "CONCC#N.NC1OCC1=S",
 "reactions_kcal_mol": [
  {
   "product": "CONC=C=N[C@@]1(S)CO[C@H]1N",
   "reaction_energy": 9,
   "barrier": 33,
   "error": 1,
   "type": "addition"
  },
  {
   "product": "CONC/C=N/SC1=C(N)OC1",
   "reaction_energy": -1,
   "barrier": 41,
   "error": 1,
   "type": "addition"
  }
 ]
}

---

{
 "reactant": "C=NCC(C)(F)S",
 "reactions_kcal_mol": [
  {
   "product": "CC1(F)CNCS1",
   "reaction_energy": -16,
   "barrier": 30,
   "error": 1
  },
  {
   "product": "C=NCC(C)=S.F",
   "reaction_energy": 13,
   "barrier": 45,
   "error": 1,
   "type": "loss of hydrogen fluoride"
  },
  {
   "product": "C=NC.CC(F)=S",
   "reaction_energy": 19,
   "barrier": 48,
   "error": 1
  },
  {
   "product": "C=N/C=C(/C)S.F",
   "reaction_energy": 8,
   "barrier": 53,
   "error": 1,
   "type": "loss of hydrogen fluoride"
  },
  {
   "product": "C=N/C=C(\\C)S.F",
   "reaction_energy": 11,
   "barrier": 57,
   "error": 1,
   "type": "loss of hydrogen fluoride"
  },
  {
   "product": "C=NCC(=C)S.F",
   "reaction_energy": 16,
   "barrier": 59,
   "error": 1,
   "type": "loss of hydrogen fluoride"
  },
  {
   "product": "C=N/C=C(\\C)F.S",
   "reaction_energy": 18,
   "barrier": 72,
   "error": 1,
   "type": "loss of hydrogen sulfide"
  },
  {
   "product": "C=NCC(=C)F.S",
   "reaction_energy": 25,
   "barrier": 73,
   "error": 1,
   "type": "loss of hydrogen sulfide"
  },
  {
   "product": "C.C=NCC(F)=S",
   "reaction_energy": 20,
   "barrier": 95,
   "error": 2,
   "type": "loss of methane"
  }
 ]
}

---

{
 "reactant": "NNSC(=O)C1=CSCN1",
 "reactions_kcal_mol": [
  {
   "product": "N=N.OC(=S)C1=CSCN1",
   "reaction_energy": 15,
   "barrier": 26,
   "error": 1
  },
  {
   "product": "C=[NH+]/C(=C\\[S-])C(=O)SNN",
   "reaction_energy": 14,
   "barrier": 32,
   "error": 1,
   "type": "ring opening"
  },
  {
   "product": "N=[NH+]S/C([O-])=C1\\CSCN1",
   "reaction_energy": 39,
   "barrier": 50,
   "error": 2,
   "type": "[1,6] hydrogen shift"
  }
 ]
}